[1,3] shift of a group, calculated barrier and reaction energy (gas phase, no zero-point energy; closed-shell steps only)

(barrier, reaction energy; kcal/mol)
C=C=NOP>>N#CCOP  8.8 ± 0.3  -53.5 ± 0.3
C[C@]12CC=C(C1)O[C@@H]2O>>C[C@@]12CC(=O)[C@@H](C1)[C@@H]2O  20.6 ± 0.4  -61.7 ± 0.4
C/C=C1/O[C@]1(C)[C@H](C)Cl>>C[C@H]1C(=O)[C@]1(C)[C@H](C)Cl  31.1 ± 2.1  -4.8 ± 0.6
CNNC(O)N=C=O>>CNN/C=N/C(=O)O  34.8 ± 0.6  -13.5 ± 0.6
CC(O)([SiH3])C#N>>CC(O)=C=N[SiH3]  54.6 ± 0.5  12.4 ± 0.4
CP(C)#CN=O>>[C-]#[N+]OP(C)C  66.0 ± 0.4  13.3 ± 0.4